Calculated reactions, lowest barriers found (gas phase, electronic energies; reactants and products apart; closed-shell steps only)

Reactions of CCO.O=C=CC[SiH3]

| product | reaction energy (kcal/mol) | barrier (kcal/mol) | kind |
|---|---|---|---|
| CCO/C(O)=C/C[SiH3] | -18.1 ± 0.6 | 27.8 ± 0.6 | addition |
| CCO.OC#CC[SiH3] | +27.9 ± 0.6 | 39.6 ± 0.6 |  |
| CC=C=O.CCO[SiH3] | -23.7 ± 0.6 | 42.0 ± 0.6 |  |
| C=C.OC(O)=CC[SiH3] | +1.1 ± 0.6 | 48.3 ± 0.6 |  |
| O=C(CCO)CC[SiH3] | -31.7 ± 0.6 | 57.8 ± 0.6 | addition |


Reactions of COCC(=C=O)Cc1ccncc1

| product | reaction energy (kcal/mol) | barrier (kcal/mol) | kind |
|---|---|---|---|
| C=C(C=O)Cc1ccncc1.C=O | +6.1 ± 0.9 | 52.8 ± 0.9 | loss of formaldehyde |
| COC/C(C=O)=C\c1ccncc1 | -4.1 ± 0.9 | 68.3 ± 0.9 | [1,3] hydrogen shift |
| C.O=C=C(C=O)Cc1ccncc1 | -7.7 ± 0.9 | 90.1 ± 2.2 | loss of methane |


Reactions of N#CCC(=C=O)CB(O)O

| product | reaction energy (kcal/mol) | barrier (kcal/mol) | kind |
|---|---|---|---|
| N#CCC1=C(O)OB(O)C1 | -6.5 ± 0.7 | 48.0 ± 0.8 |  |
| N#CCC1=C(OB(O)O)C1 | +14.4 ± 0.7 | 54.3 ± 0.7 |  |
| O=C=C1CC(=NB(O)O)C1 | +9.3 ± 0.7 | 62.1 ± 0.7 |  |
| N#CCC1CB(O)O1.[C-]#[O+] | +8.9 ± 0.7 | 65.5 ± 0.7 | loss of carbon monoxide |
| N#C/C=C/CB(O)O.[C-]#[O+] | -1.2 ± 0.7 | 72.6 ± 0.7 | loss of carbon monoxide |
| O=C1N=CC=C1CB(O)O | -10.2 ± 0.7 | 78.3 ± 2.1 |  |


Reactions of CC(C)C(C)(NN)C(=S)Br

| product | reaction energy (kcal/mol) | barrier (kcal/mol) | kind |
|---|---|---|---|
| C/C(NN)=C(/S)Br.C=CC | +24.6 ± 0.7 | 42.9 ± 0.7 | loss of propene |
| CC(C)[C@@](C)([NH+]=N)[C@@H]([S-])Br | +37.1 ± 2.2 | 58.3 ± 2.1 | [1,4] hydrogen shift |
| CC(C)=C(C)NN.S=CBr | +25.1 ± 0.7 | 58.3 ± 0.7 |  |


Reactions of C=CC(=C=O)CSC

| product | reaction energy (kcal/mol) | barrier (kcal/mol) | kind |
|---|---|---|---|
| CSCC1=CCC1=O | +0.4 ± 0.6 | 29.3 ± 0.6 | ring closure (ring of 4) |
| C=CC(=C)C=O.C=S | +25.2 ± 0.6 | 47.7 ± 0.6 |  |
| C/C=C1/C(=O)C1SC | +26.7 ± 0.6 | 66.2 ± 0.6 |  |
| C=C/C=C\SC.[C-]#[O+] | -0.9 ± 0.6 | 82.4 ± 0.6 | loss of carbon monoxide |


Reactions of B.CC(=C=O)CF

| product | reaction energy (kcal/mol) | barrier (kcal/mol) | kind |
|---|---|---|---|
| BO/C=C(\C)CF | -60.1 ± 0.5 | 3.0 ± 0.5 | addition |